O=C(O)C/C=C/CCl with 6 partners: lowest computed barriers found (electronic energies, gas phase; reactants and products apart; from a machine-learned potential, ±0.7 kcal/mol)

| partner | products | barrier (kcal/mol) | reaction energy (kcal/mol) |
|---|---|---|---|
| methanethiol | CSC(CCCl)CC(=O)O | 53.9 | -23.6 |
| ozone | O=C(O)C[C@@H]1OOO[C@H]1CCl | 4.1 | -58.4 |
| nitrone | CN1C[C@@H](CCl)[C@H](CC(=O)O)O1 | 12.8 | -33.6 |
| formic acid | O=C(C/C=C/CCl)OC(O)O | 13.9 | -0.1 |
| hydrogen bromide | O.O=C(Br)C/C=C/CCl | 27.3 | +7.9 |
| phosphaethene | CPOC(=O)C/C=C/CCl | 14.9 | -33.1 |